Calculated reaction energies (gas phase, no zero-point energy; reactants and products apart; closed-shell steps only; from a machine-learned potential)

Start: CO[C@]1(N=O)[SiH2][C@H](N)[C@H]1Br

| product | reaction energy (eV) |
|---|---|
| CO/C(=N/O)[SiH2]/C(N)=C/Br | -1.20 ± 0.03 |

Start: C#CC1(PCC)CC[SiH2]1

| product | reaction energy (eV) |
|---|---|
| CCPC1=C=C[SiH2]CC1 | -0.29 ± 0.03 |
| C#C/C(CC[SiH3])=P/CC | +0.26 ± 0.03 |
| C#CC(=[SiH2])PCC.C=C | +1.93 ± 0.03 |
| C=C1P(CC)C12CC[SiH2]2 | -0.34 ± 0.03 |
| C#CC1CC[SiH2]CCP1 | -0.59 ± 0.03 |
| C1CPC2=C(C1)[SiH2]CC2 | -2.24 ± 0.03 |

Start: O=C=C(F)C1OCC1=O

| product | reaction energy (eV) |
|---|---|
| O=C1OC2(C=C1F)CO2 | -1.40 ± 0.03 |
| O=C1COC=C(F)C1=O | -1.35 ± 0.03 |
| O=CC(=O)/C=C(/F)C=O | -1.26 ± 0.03 |
| C=O.O=C1C=C(F)C1=O | -0.09 ± 0.03 |
| O=C1OC2=CO[C@H]2[C@@H]1F | -0.06 ± 0.03 |
| O=C1OC2COC2=C1F | -0.38 ± 0.03 |
| C=O.O=C1C=C1F.[C-]#[O+] | +1.13 ± 0.03 |

Start: C[C@H]1NO[C@H](C(=O)Br)[C@@H]1Cl

| product | reaction energy (eV) |
|---|---|
| Br.C[C@H]1NOC(=C=O)[C@@H]1Cl | +1.61 ± 0.03 |
| C[C@@H](N)[C@@H](Cl)C(=O)C(=O)Br | -1.39 ± 0.03 |
| CC1=CC(C(=O)Br)ON1.Cl | +0.51 ± 0.03 |

Start: O=C1OCC1C#CBr

| product | reaction energy (eV) |
|---|---|
| C=CC#CBr.O=C=O | -0.77 ± 0.02 |
| C=O.O=C=CC#CBr | +1.41 ± 0.03 |
| O=C1C2=C(Br)OCC12 | +1.19 ± 0.02 |
| O=C=C(C#CBr)CO | +0.60 ± 0.02 |
| OC1=C(C#CBr)CO1 | +1.08 ± 0.02 |

Start: C[C@H](O)[C@@](C)(Cl)N(C)C

| product | reaction energy (eV) |
|---|---|
| C[C@@H](Cl)[C@](C)(O)N(C)C | +0.23 ± 0.03 |
| C=CC(C)(Cl)N(C)C.O | +0.77 ± 0.03 |
| CC(Cl)N(C)C.CC=O | +0.66 ± 0.03 |
| C.CN(C)C(C)(Cl)C=O | +0.68 ± 0.03 |

Start: C=COC#CO.CSCC(=S)S

| product | reaction energy (eV) |
|---|---|
| C=COC(=C=O)C(S)(S)CSC | -2.01 ± 0.04 |
| C=COC([C]O)SC(=S)CSC | -0.56 ± 0.04 |
| C=CO/C=C(\O)S/C(S)=C\SC | -2.18 ± 0.04 |

Start: C/C=C(\N)C(O)=C=C1CC1

| product | reaction energy (eV) |
|---|---|
| CC1C(N)=C(O)C1=C1CC1 | -0.36 ± 0.03 |
| CC1CCC#CC(O)=C1N | -0.49 ± 0.03 |
| C/C=C(\N)C(=O)C=C1CC1 | -1.19 ± 0.03 |

Start: C=C(C)OC1=COC1

| product | reaction energy (eV) |
|---|---|
| C=C(C)OC(=C)C=O | -1.33 ± 0.01 |
| C#CC.O=C1COC1 | +0.53 ± 0.02 |
| C=C=C.O=C1COC1 | +0.59 ± 0.02 |

Start: CC=C=C(Cl)/C(=C/N)C(C)C

| product | reaction energy (eV) |
|---|---|
| C=CC1=C(Cl)C1(CN)C(C)C | +0.92 ± 0.03 |
| C.CC=C=C(Cl)/C(C=N)=C\C | +0.77 ± 0.03 |
| CC=C=C(Cl)C(C=N)C(C)C | +0.02 ± 0.03 |

Start: C=NCCC1=NCSN1

| product | reaction energy (eV) |
|---|---|
| C=NCC/C(N=C)=[NH+]\[S-] | +0.99 ± 0.03 |
| C=NCCC(N=C)N=S | +1.86 ± 0.09 |

Start: Cc1cncs1.O=C1CC12BO2

| product | reaction energy (eV) |
|---|---|
| C=C1SC=N[C@H]1[C@]1(O)C[C@@]12BO2 | -0.53 ± 0.04 |
| C[C@]1(B2O[C@]23CC3=O)C=NCS1 | -0.51 ± 0.04 |
| C/C1=C/N=C\C2(CC2=O)OBS1 | -1.51 ± 0.04 |